Computed reactions and their energies (gas phase, electronic energies; reactants and products apart; closed-shell steps only; from a machine-learned potential, ±0.7 kcal/mol)

Start: C=NSC.O=C1CC(=O)C1
→ CSNCOC1=CC(=O)C1: energy change -10.2 kcal/mol  (addition)
→ C=C1CC([O-])=S(C)#[N+]CO1: energy change 12.2 kcal/mol
→ C=NSCC1(O)CC(=O)C1: energy change -18.2 kcal/mol  (addition)

Start: CC1=NCCO1.CC1NCO1
→ C[C@@H]1OCN1[C@@]1(C)NCCO1: energy change -9.3 kcal/mol  (addition)

Start: C#C/C(C=N)=[NH+]\[BH-]1PC1=C
→ C=C=C(C=N)NB1PC1=C: energy change -19.8 kcal/mol  ([1,5] hydrogen shift)

Start: CCO/C(C)=C(/Br)CO
→ C=C.CC(=O)C(Br)CO: energy change 2.6 kcal/mol  (loss of ethylene)
→ CCO[C@@](C)(Br)[C@H]1CO1: energy change 7.6 kcal/mol
→ C=C(Br)C(=C)OCC.O: energy change 8.3 kcal/mol  (loss of water)
→ CCO/C(CO)=C(\C)Br: energy change 0.5 kcal/mol

Start: C=C1CC(Cl)=C(O)C1N
→ N[C@@]12C[C@@H]1CC(Cl)=C2O: energy change 5.1 kcal/mol
→ N[C@@H]1C(O)=C(Cl)[C@H]2C[C@@H]12: energy change 6.8 kcal/mol
→ CC1CC(Cl)=C(O)C1=N: energy change -14.1 kcal/mol
→ C=C1C=C[C@@](O)(Cl)[C@H]1N: energy change -2.6 kcal/mol
→ C=C1C[C@@H](Cl)[C@]2(O)N[C@H]12: energy change 11.3 kcal/mol
→ C=C(CN)CC(Cl)=C=O: energy change 22.7 kcal/mol
→ C=C(C=N)C/C(Cl)=C/O: energy change 10.7 kcal/mol

Start: C=C=C1[C@@](C)(S)N[C@@]1(N)C=C
→ C=C=C1[C@@](C)([S-])[NH2+][C@@]1(N)C=C: energy change 14.7 kcal/mol  ([1,3] hydrogen shift)
→ C=C=C=C(N)C=C.CC(=N)S: energy change 10.9 kcal/mol  (retro-[2+2] cycloaddition)
→ C=C=C1[C@]2(C)N[C@@]1(N)[C@@H](C)S2: energy change -13.8 kcal/mol
→ C=C/C(N)=C1\C(=C)SC1(C)N: energy change -36.6 kcal/mol
→ C=C=C(N)NC(C)(S)C#CC: energy change 12.0 kcal/mol
→ C=C=CC(N)(C=C)NC(C)=S: energy change -19.3 kcal/mol